Loss of formaldehyde, calculated barrier and reaction energy (gas phase, no zero-point energy; products apart, ions in contact; closed-shell steps only; from a machine-learned potential)

(barrier, reaction energy; kJ/mol)
COCO[P+](O)(O)OC(C)=O → C=O.CO[P+](O)(O)OC(C)=O: 257 ± 3, 24 ± 3
CO[C@@](C)(F)[C@H](C)N → C=O.C[C@H](N)[C@H](C)F: 404 ± 9, 80 ± 2
CCCC(C)(CO)CCO → C=O.CCCC(C)(C)CO: 400 ± 2, 80 ± 2
CC1=CC[C@@](C)(CO)[C@]1(S)Cl → C=O.CC1=CC[C@H](C)[C@]1(S)Cl: 396 ± 3, 77 ± 3
CCCC(NO)POC → C=O.CCCC(P)NO: 348 ± 3, 104 ± 3
CC[Si](S)(CO)N=O → C=O.CC/[Si](S)=N\O: 146 ± 9, 112 ± 9
PCCC1=NOC1 → C=O.N=C=CCP: 286 ± 2, -32 ± 2
CCCC(=O)C(=O)CO → C=O.CCCC(O)=C=O: 232 ± 2, 194 ± 2
NCCCC(=S)CO → C=O.NCCCC=S: 329 ± 9, 114 ± 2
C#CN(C)COC → C#CN(C)C.C=O: 306 ± 2, 58 ± 2
CS[C@@]1([C@@H](C)C=O)CS[C@@H]1[SiH3] → C=C[C@]1(SC)CS[C@@H]1[SiH3].C=O: 336 ± 3, 128 ± 3
C=C(Br)C(C)(CO)/C(C)=C/C → C=C(Br)/C(C)=C(/C)CC.C=O: 180 ± 3, 77 ± 3